Computed reactions and their energies (gas phase, no zero-point energy; products apart; from a machine-learned potential, ±0.4 kcal/mol)

reaction, reaction energy (kcal/mol)
C=C[C@H](O)[C@H]1CC=C1O>>C=C/C(O)=C\C(O)C=C,-5.6
C=C[C@H](O)[C@H]1CC=C1O>>C[C@@H]1[C@H](O)[C@H]2C[C@@H]1C2=O,-22.3
C=C[C@H](O)[C@H]1CC=C1O>>C=CC=O.OC1=CCC1,13.7
C=C[C@H](O)[C@H]1CC=C1O>>C[C@@H]1OC2=CC[C@@H]2[C@H]1O,3.5
C=C[C@H](O)[C@H]1CC=C1O>>C=C[C@H](O)[C@H]1CCC1=O,-14.2
C=C[C@H](O)[C@H]1CC=C1O>>O[C@H]1CCOC2=CC[C@@H]21,-6.9
C=C[C@H](O)[C@H]1CC=C1O>>C=CC(O)CCC=C=O,-11.0
C=C[C@H](O)[C@H]1CC=C1O>>C=C=CC1CC=C1O.O,24.2